Substituent effects on [R]C=CC=O with methylamine (addition), computed (gas phase, electronic energies; relative to separate molecules; lowest routes found; from a machine-learned potential, ±0.6 kcal/mol)

R = cyclobutyl: CN.O=C/C=C/C1CCC1 → CNC(O)/C=C/C1CCC1

| R | barrier (kcal/mol) | reaction energy (kcal/mol) |
|---|---|---|
| acetoxy | 29.4 | -8.7 |
| H | 27.7 | -10.7 |
| methoxymethyl | 29.7 | -8.8 |
| methylthio | 30.5 | -6.1 |
| chloro | 28.2 | -10.8 |
| cyclobutyl | 31.0 | -9.1 |
| cyano | 24.1 | -13.7 |